Isomers, calculated energies in kcal/mol (gas phase, electronic energies; best shapes found; from a machine-learned potential, ±0.6 kcal/mol)

| isomer | energy |
|---|---|
| C=CN(C)/C(O)=C/C | 0.0 |
| C/C=C([O-])/[N+](C)=C\C | 14.3 |
| CC1C[CH-][N+](C)=C1O | 20.8 |
| C=C[NH+](C)/C([O-])=C/C | 22.6 |